Calculated reactions (gas phase, electronic energies; closed-shell steps only; from a machine-learned potential, ±0.7 kcal/mol)

Reactant: ON1[C@]2(F)CC[C@@]1(Cl)CC2
Product: [O-][NH+]1C2(F)CCC1(Cl)CC2
Barrier: 51.8 kcal/mol

Reactant: ON1[C@]2(F)CC[C@@]1(Cl)CC2
Product: ONC1(Cl)CC=C(F)CC1
Barrier: 78.6 kcal/mol